Calculated reactions, lowest barriers found (gas phase, no zero-point energy; products apart)

reaction, reaction energy, barrier (kJ/mol)
C=COC(N)[SiH3]>>CC=O.N=C[SiH3]  29 ± 2  134 ± 2
C=COC(N)[SiH3]>>CC=O.NC=[SiH2]  101 ± 2  200 ± 2
C=COC(N)[SiH3]>>C=CO.N=C[SiH3]  68 ± 2  201 ± 2
C/C(N)=C/CC(C)Cl>>C/C=C\C=C(\C)N.Cl  71 ± 2  215 ± 2
C/C(N)=C/CC(C)Cl>>C=CC/C=C(/C)N.Cl  93 ± 2  224 ± 2
C/C(N)=C/CC(C)Cl>>CC(=N)CCC(C)Cl  -5 ± 2  282 ± 2
C/C(N)=C/CC(C)Cl>>C=CC(C)=N.CCCl  96 ± 2  286 ± 2
C/C(N)=C/CC(C)Cl>>C=CC(C)N.C=CCl  154 ± 2  291 ± 2
CC1=C2CCC2C1=O>>CC(=C=O)C1=CCC1  -83 ± 1  72 ± 1
CC1=C2CCC2C1=O>>C=CC(=C)C(C)=C=O  -111 ± 1  131 ± 9
N=C1NC[C@@H]2N[C@H]12>>NC1=NC[C@@H]2N[C@H]12  -4 ± 2  221 ± 2
N=C1NC[C@@H]2N[C@H]12>>N=C1[CH-][NH+]=CCN1  55 ± 2  241 ± 9
N=C1NC[C@@H]2N[C@H]12>>N=C1C=NCCN1  -52 ± 2  290 ± 2
N=C1NC[C@@H]2N[C@H]12>>NC1=C2NC2CN1  189 ± 2  319 ± 2
N=C1NC[C@@H]2N[C@H]12>>N=C1NC=CC1N  -51 ± 2  329 ± 2
N=C1NC[C@@H]2N[C@H]12>>N#CNCC1CN1  54 ± 2  434 ± 3